Isomers, calculated energies in kcal/mol (electronic energies, gas phase; best shapes found; from a machine-learned potential)

C/C=C1\C(=O)CSC\C1=C\O  0.0
C/C=C1\C(=O)[C@H]2C[C@]1(CO)S2  9.7 ± 0.8
C=C/C(C(=C)CO)=C(\O)C=S  22.3 ± 0.8
C=C(CO)/C(=C/C)C(=O)C=S  25.9 ± 0.8
C=C/C(C(=O)C=S)=C(\C)CO  26.2 ± 0.8

BN(C)/C(=C\C=S)C1CC1  0.0
BC(C=S)/C(=N\C)C1CC1  32.2 ± 0.8
BC1(C2CC2)C=CSN1C  35.8 ± 0.8
B/C(=C/CSN=C)C1CC1  39.2 ± 0.8
CN1SC[C@H]2B[C@]21C1CC1  49.4 ± 0.8

C=C(N=C=O)C(F)=S  0.0
C=NC(=C=O)C(F)=S  28.2 ± 0.6
O=C1N=C/C1=C(/F)S  35.5 ± 0.6
O=C1N2CC12C(F)=S  51.1 ± 0.6
O=C=C1CN1C(F)=S  57.2 ± 0.6
C=NC(=O)C1=C(F)S1  65.3 ± 0.6

CN=C=C(O)OCO  0.0
CN(O)C(=C=O)CO  12.7 ± 0.6
CN(O)C#COCO  48.5 ± 0.6

CCC(C)(SC)C(C)=O  0.0
CSCC(C)(C)C(C)=O  2.0 ± 0.6
CC[C@]1(C)SC[C@@]1(C)O  7.5 ± 0.6
C=C(O)C(C)(CC)SC  14.5 ± 0.6

C=C1CCCC(=C)C1=O  0.0
C=C1CC2=C1OCCC2  28.2 ± 0.4
C=C=C1OCCCC1=C  38.0 ± 0.4
C=C=C=C(C)CCC=O  41.9 ± 0.4
C=C[C-]1[O+]=CCCC1=C  54.3 ± 2.0
C#CCCCOC#CC  75.7 ± 0.4